Calculated relative energies of isomers, kJ/mol (electronic energies, gas phase; best shapes found; from a machine-learned potential, ±3 kJ/mol)

CC(=N)CCC#N < CC1C=CC(=N)N1 < CC(N)/C=C\C#N < CC(N)C=C=C=N
0, 2, 37, 200

C[C@H]1C(=O)N(C)C(=O)[C@H]1C < CC1CCC(=O)N(C)C1=O < C/C=C1\OCCC(=O)N1C < C=C[C@H]1O[C@H](C)C(=O)N1C < C=C[C@]1(O)[C@@H](C)C(=O)N1C < C=CC(=O)N(C)/C(O)=C/C < C/N=C(\O)C(C)CC=C=O
0, 9, 145, 163, 185, 199, 219

C=C(C#N)C(C)=O < N#CC1CCC1=O < C=C(O)C(=C)C#N < N#CC1=C(O)CC1 < C=C1OC(=N)C1=C
0, 27, 38, 56, 123

C=C1C=C(SC)C(=C)CC1 < C=C1CC=C(C)C=C1SC < C=[S+][C-]1C=C(C)CCC1=C < C=C1CCC(C)=C=C1SC < C=C1CCC2(C)C(SC)=C12
0, 3, 127, 165, 212

CSC/C(C)=C(/C=P)CO < C=C(CSC)/C(=C/P)CO < CSCC1=C(CO)C(P)C1
0, 15, 35

C=NCC(=C)C(=S)CC < C=NCC(=C)/C(S)=C\C < C=C=C(S)C(C)CN=C
0, 18, 73